Isomers, calculated energies in kJ/mol (gas phase, no zero-point energy; best shapes found; from a machine-learned potential, ±1.5 kJ/mol)

CC(=N)CF  0
C=C(N)CF  14
NC/C=C\F  45
NC/C=C/F  46
FC1CCN1  48
FC1CNC1  77
FCC1CN1  86
C=[NH+][CH-]CF  166
C=CCNF  225
FCC1[CH-][NH2+]1  303